Calculated relative energies of isomers, kJ/mol (gas phase, no zero-point energy; best shapes found)

O=C(/C=C/CO)C(F)(F)F < O=C(CC1CO1)C(F)(F)F < OCC=C=C(O)C(F)(F)F
0, 54 ± 3, 98 ± 3

CN1BCCC(C)(C)C1 < BN(C)CC(C)(C)C=C < BN(C)CC1CC1(C)C
0, 129 ± 3, 145 ± 3

COC1=COCCC1=S < COC1=COCC=C1S < C=CC(=S)C(C=O)OC
0, 33 ± 3, 47 ± 3

N=COC/N=C(\O)F < N=COC/N=C(/O)F < O=C(F)N1COCN1 ≈ C=NNCOC(=O)F < C=NN(CO)C(=O)F
0, 6 ± 2, 34 ± 2, 34 ± 2, 42 ± 2

CCCC(CC)C(=O)PC < CCC/C(CC)=C(\O)PC < CCC[C@@]1(CC)[C@@H](O)P1C
0, 44 ± 3, 60 ± 3

BC1=CCCC1O < B/C(C=O)=C/CC < [BH2-]1[O+]2[C@@H]3CCC[C@]132 < B[C@@H]1[C@@H]2CC[C@H]1O2
0, 26 ± 2, 50 ± 2, 114 ± 2

CC1(N)CSSP1 < C[C@@]1(N)PS[C@@H]1S < CC(N)(C=S)PS < CC(=[NH2+])C(S)P[S-]
0, 59 ± 2, 76 ± 2, 91 ± 2

CB(O)/C(C)=C/CN < C=CC(C)(N)B(C)O < CB(O)[C@@H](C)[C@@H]1CN1 < CB1OC1(C)CCN < C/[B-](O)=C(/C)CC=[NH2+]
0, 11 ± 2, 50 ± 2, 100 ± 2, 228 ± 9

O=NOC(=O)/C=C\C(O)CCl < O=C(/C=C\C(O)CCl)[N+](=O)[O-] < O=C=C[C@@H](ON=O)[C@H](O)CCl
0, 55 ± 3, 58 ± 3

CC1=CNNC(=S)O1 < CC1=CNN=C(S)O1 < C=C=CNNC(=O)S < CC1=CN2NC2(S)O1
0, 14 ± 2, 74 ± 2, 97 ± 2